Calculated reaction energies (gas phase, electronic energies; reactants and products apart; from a machine-learned potential)

From C=CC=O.c1ccncc1
* O=C[C@H]1C[C@@H]2C=C[C@H]1C=N2, ΔE -3.4 ± 0.7 kcal/mol
* C1=C[C@H]2CC=CO[C@H]2N=C1, ΔE 2.2 ± 0.7 kcal/mol
* C=CC(=O)C1C=CCN=C1, ΔE 7.2 ± 0.7 kcal/mol
* O=C=CCC1CC=CC=N1, ΔE 8.2 ± 0.7 kcal/mol
* C=CC(=O)C1C=CCC=N1, ΔE 6.4 ± 0.7 kcal/mol
* O=C=CCC1C=NC=CC1, ΔE 10.6 ± 0.7 kcal/mol
* O=C=CCC1C=CC=NC1, ΔE 10.3 ± 0.7 kcal/mol

From CN(C)C.NCC1CO1
* C[N+](C)(C)CC([O-])CN, ΔE 3.9 ± 0.6 kcal/mol

From CN1OC1F
* CNC(=O)F, ΔE -73.1 ± 0.3 kcal/mol
* C/[N+]([O-])=C\F, ΔE 3.3 ± 0.3 kcal/mol
* C=NC(O)F, ΔE -44.7 ± 0.4 kcal/mol
* CN(F)C=O, ΔE -8.2 ± 0.3 kcal/mol

From CSC/C(C)=C/P
* C=C(C)CP.C=S, ΔE 28.0 ± 0.5 kcal/mol
* C=C(C)C=P.CS, ΔE 19.5 ± 0.5 kcal/mol
* CSCC(C)C=P, ΔE 3.3 ± 0.5 kcal/mol
* CC1(CP)CSC1, ΔE -0.9 ± 0.5 kcal/mol

From C=C/C=C/C=O.Nc1ccccc1
* N[C@]12C=CC=C[C@H]1CC=C[C@H]2C=O, ΔE -1.4 ± 0.9 kcal/mol
* NC1=C[C@H]2C=C[C@@H]1C[C@H]2/C=C/C=O, ΔE 1.8 ± 0.9 kcal/mol
* O=C/C=C/CCNc1ccccc1, ΔE -15.2 ± 0.9 kcal/mol

From CC(=O)NCN.[N-]=[N+]=N
* CC(=O)NC[NH2+][NH-].N#N, ΔE -4.3 ± 0.6 kcal/mol